Easiest reactions found, calculated (gas phase, no zero-point energy; relative to separate molecules; products apart, ions in contact; closed-shell steps only)

**CN1COC(=O)C(F)=N1**
1. CN(C=O)/N=C(/F)C=O; activation energy 65.9 ± 0.6 kcal/mol; reaction energy +9.5 ± 0.6 kcal/mol
2. C/N=N/C(F)=C=O.C=O; activation energy 66.6 ± 0.6 kcal/mol; reaction energy +61.9 ± 0.6 kcal/mol  (retro-[4+2] cycloaddition)
3. CN(C=O)NC(F)=C=O; activation energy 76.7 ± 0.6 kcal/mol; reaction energy +28.8 ± 0.6 kcal/mol
4. C=NCOC(=O)C(=N)F; activation energy 78.1 ± 0.6 kcal/mol; reaction energy -9.5 ± 0.6 kcal/mol
5. CNC1N=C(F)C(=O)O1; activation energy 105.0 ± 0.7 kcal/mol; reaction energy -24.9 ± 0.6 kcal/mol


**O=C1NSC(=O)C1=O**
1. O=C1SN=C(O)C1=O; activation energy 45.9 ± 0.6 kcal/mol; reaction energy 0.0 ± 0.6 kcal/mol  ([1,3] hydrogen shift)
2. N=C=O.O=C=S.[C-]#[O+]; activation energy 49.5 ± 0.6 kcal/mol; reaction energy -28.8 ± 0.6 kcal/mol
3. O=C1NSC1=O.[C-]#[O+]; activation energy 66.0 ± 2.1 kcal/mol; reaction energy +6.4 ± 0.6 kcal/mol  (loss of carbon monoxide)
4. O=C=NSC(=O)C=O; activation energy 85.2 ± 0.6 kcal/mol; reaction energy +1.8 ± 0.6 kcal/mol


**N#CCC(C#N)CC#N**
1. C=C=N.N#C/C=C/C#N; activation energy 67.4 ± 0.6 kcal/mol; reaction energy +48.0 ± 0.6 kcal/mol
2. N#C[C@H]1C[C]N[C@@H]1C#N; activation energy 79.1 ± 0.7 kcal/mol; reaction energy +40.7 ± 0.6 kcal/mol
3. N#CCC(C#N)C=C=N; activation energy 92.6 ± 0.6 kcal/mol; reaction energy +24.9 ± 0.6 kcal/mol
4. N#C/C=C/CC#N.[C-]#[NH+]; activation energy 93.8 ± 2.1 kcal/mol; reaction energy +40.7 ± 0.6 kcal/mol
5. N#CCC1(C#N)CC1=N; activation energy 102.4 ± 0.6 kcal/mol; reaction energy +37.4 ± 0.6 kcal/mol


**CC(=O)CC(C#N)CC#N**
1. C[C@]1(O)C[C@H](C#N)C=C=N1; activation energy 61.6 ± 0.7 kcal/mol; reaction energy +50.9 ± 0.7 kcal/mol
2. C[C@]1(O)C[C@@H](C#N)C=C=N1; activation energy 61.9 ± 0.7 kcal/mol; reaction energy +51.1 ± 0.7 kcal/mol
3. C=C(O)CC(C#N)CC#N; activation energy 71.1 ± 0.7 kcal/mol; reaction energy +12.0 ± 0.7 kcal/mol  ([1,3] hydrogen shift)
4. C/C(O)=C/C(C#N)CC#N; activation energy 73.2 ± 0.7 kcal/mol; reaction energy +11.5 ± 0.7 kcal/mol  ([1,3] hydrogen shift)
5. C=C1CC(CC#N)C(=N)O1; activation energy 80.5 ± 0.7 kcal/mol; reaction energy +7.2 ± 0.7 kcal/mol
6. CC1(O)CC(CC#N)=C=N1; activation energy 85.4 ± 0.7 kcal/mol; reaction energy +77.1 ± 2.1 kcal/mol


**O=[N+]([O-])OCc1ccncc1**
1. O=Cc1ccncc1.O=NO; activation energy 42.2 ± 0.8 kcal/mol; reaction energy -20.6 ± 0.8 kcal/mol
2. C=C1C=CN=CC1O[N+](=O)[O-]; activation energy 53.0 ± 0.8 kcal/mol; reaction energy +31.1 ± 0.8 kcal/mol  ([3,3] sigmatropic shift)
3. C1=CC=[N+]=CC=1.C=O.O=N[O-]; activation energy 68.0 ± 2.1 kcal/mol; reaction energy +65.2 ± 2.1 kcal/mol
4. O=[N+]1O[C@H]2C=C(C[O-])[C@@H]1C=N2; activation energy 87.0 ± 0.8 kcal/mol; reaction energy +71.3 ± 0.8 kcal/mol


**CC(=O)/C(=N\N)OC(=O)Cl**
1. C/C(O)=C(/N=N)OC(=O)Cl; activation energy 13.3 ± 0.7 kcal/mol; reaction energy +11.3 ± 0.7 kcal/mol  ([1,5] hydrogen shift)
2. C=C(O)/C(=N\N)OC(=O)Cl; activation energy 70.0 ± 0.7 kcal/mol; reaction energy +14.3 ± 0.7 kcal/mol  ([1,3] hydrogen shift)
3. C=C(O)C(N=N)OC(=O)Cl; activation energy 79.1 ± 0.7 kcal/mol; reaction energy +20.5 ± 0.7 kcal/mol


**C=[N+]=[N-].CO[N+](=O)[O-]**
1. C=O.CON=O.N#N; activation energy 36.8 ± 2.1 kcal/mol; reaction energy -74.2 ± 0.6 kcal/mol  (loss of formaldehyde)
2. C=NNCO[N+](=O)[O-]; activation energy 59.4 ± 0.6 kcal/mol; reaction energy -20.6 ± 0.6 kcal/mol  (addition)


**N#C[C@H](C[C@H]1CO1)c1ccc(C(F)(F)F)cc1**
1. CC(=O)CC(C#N)c1ccc(C(F)(F)F)cc1; activation energy 63.9 ± 2.3 kcal/mol; reaction energy -26.2 ± 1.2 kcal/mol
2. FC(F)(F)c1ccc([C@]2(C[C@H]3CO3)C=N2)cc1; activation energy 79.5 ± 2.4 kcal/mol; reaction energy +40.6 ± 1.2 kcal/mol